Computed reactions and barriers (gas phase, electronic energies; from a machine-learned potential)

reactant: C=C/[C:1](O)=C(/C)[CH2:2]CC[N:3]=[NH:4]
product: C=C[C:1]1(O)C(C)=[CH:2]CC[N:3]1[NH2:4]
bonds: broken C2–H5; formed C1–N3, N4–H5
barrier: 44.8 ± 0.8 kcal/mol
reaction energy: -10.3 ± 0.8 kcal/mol

reactant: C/[C:4](CCCN=N)=C(/[CH:2]=[CH2:1])[OH:3]
product: C[C:4]1(CCCN=N)C(=[O:3])[CH2:2][CH2:1]1
bonds: broken O3–H5; formed C1–C4, C2–H5
barrier: 81.0 ± 2.1 kcal/mol
reaction energy: -6.6 ± 0.8 kcal/mol

reactant: C/C(C[CH2:3]CN=N)=C(\O)[CH:2]=[CH2:1]
product: CC1=C(O)[C@H:2]([CH3:1])[C@@H:3](CN=N)C1
bonds: broken C3–H4; formed C1–H4, C2–C3
barrier: 90.1 ± 0.8 kcal/mol
reaction energy: -18.4 ± 0.8 kcal/mol